Calculated reactions (electronic energies, gas phase; relative to separate molecules; closed-shell steps only; from a machine-learned potential)

reaction, barrier (kJ/mol)
C[C@@H]1CC[C@H](Br)O1>>Br.CC1CC=CO1  144 ± 2
C[C@@H]1CC[C@H](Br)O1>>CC(Br)CCC=O  263 ± 2
C[C@@H]1CC[C@H](Br)O1>>Br.C[C@H]1O[C@@H]2C[C@H]12  323 ± 2
C[C@@H]1CC[C@H](Br)O1>>CC1CC=C[OH+]1.[Br-]  377 ± 2
CC(=O)SCc1ccc(F)cc1>>C=C1C=CC(F)=CC1OC(C)=S  252 ± 4
CC(=O)SCc1ccc(F)cc1>>C[C@@]12O[C@H]3C=C(CS1)[C@@H]2C=C3F  281 ± 4
CC(=O)SCc1ccc(F)cc1>>C=C(O)SCc1ccc(F)cc1  296 ± 4
CC(=O)SCc1ccc(F)cc1>>C[C@@]1(O)SC=C2C=CC(F)=C[C@H]21  304 ± 4
CC(=S)C(=O)OC1NO1>>CC1(SNC=O)OC1=O  67 ± 3
CC(=S)C(=O)OC1NO1>>C[C@@]12O[C@@H](NS1)OC2=O  155 ± 9
CC(=S)C(=O)OC1NO1>>CC(=S)C(=O)OC(N)=O  167 ± 9
CC(=S)C(=O)OC1NO1>>CC(=S)C(=O)ONC=O  207 ± 9
P.c1cc[nH]c1>>PC1C=CCN1  186 ± 2
P.c1cc[nH]c1>>PC1C=CNC1  207 ± 9
P.c1cc[nH]c1>>PC1CC=CN1  219 ± 2